Isomers, calculated energies in eV (gas phase, electronic energies; best shapes found; machine-learned potential, ±0.014 eV)

C[C@H]1C[C@H](C=O)C1=O  0.00
CC1CC1(C=O)C=O  0.20
C[C@@]1(C=O)C[C@@H]1C=O  0.22
CC1CC(C=O)=C1O  0.41
CC(=C=O)C/C=C\O  0.48
CC1=C(O)C(C=O)C1  0.56